[1,3] hydrogen shift, calculated reaction energy (gas phase, electronic energies; closed-shell steps only; machine-learned potential)

reaction energy in kcal/mol
O=C[C@H]1C(=O)NC(=O)[C@@H]1[N+](=O)[O-]>>O=CC1C(=O)NC(=O)/C1=[N+](/[O-])O  +5.4 ± 0.8
O=C1NC(=O)[C@H](c2cccs2)[C@@H]1B(O)O>>O=C1NC(O)=C(B(O)O)C1c1cccs1  +11.9 ± 1.1
C=CC(Cl)(CC)/C(C)=C(/C)N>>C=C[C@](Cl)(CC)[C@H](C)C(C)=N  -4.1 ± 0.8
CC(C)[C@H]1C(=O)NC(=O)[C@@H]1N>>CC(C)C1=C(O)NC(=O)C1N  +24.2 ± 0.8
O=C[C@H]1C(=O)NC(=O)[C@H]1Br>>O=C[C@H]1C(=O)N=C(O)[C@H]1Br  +15.5 ± 0.7
O=C1NC(=O)[C@@H](OC(F)(F)F)[C@H]1S>>O=C1N=C(O)[C@@H](OC(F)(F)F)[C@H]1S  +16.1 ± 0.9
NC[C@H]1C(=O)NC(=O)[C@H]1CC(=O)O>>NC[C@H]1C(O)=NC(=O)[C@H]1CC(=O)O  +17.6 ± 0.9
CN(C)[C@H]1C(=O)NC(=O)[C@H]1Cl>>CN(C)[C@H]1C(O)=NC(=O)[C@H]1Cl  +15.7 ± 0.8
CCCC(N)=C=C(C)CC>>CCCC(=N)/C=C(\C)CC  -15.0 ± 0.7
CC1CCN=C(N)C1>>CC1CCNC(=N)C1  +0.8 ± 0.6
C/C(=C/Br)CN>>C/C(=C\N)CBr  -7.4 ± 0.4
O=C1NC(=O)[C@@H](C(F)(F)F)[C@H]1[SiH3]>>O=C1N=C(O)[C@@H](C(F)(F)F)[C@H]1[SiH3]  +16.1 ± 0.8
CCC(=O)SC(C)Cl>>C/C=C(/O)SC(C)Cl  +17.7 ± 0.6
C[C@H]1CC(=O)[C@](Cl)(Br)O1>>C[C@H]1C=C(O)[C@](Cl)(Br)O1  +7.4 ± 0.6
CC(=O)[C@H]1C(=O)NC(=O)[C@H]1[C@H]1CO1>>CC(=O)[C@H]1C(=O)N=C(O)[C@H]1[C@H]1CO1  +16.5 ± 0.9
O=C1NC(=O)[C@@H](OC(F)(F)F)[C@H]1S>>O=C1NC(O)=C(S)C1OC(F)(F)F  +15.9 ± 0.9
C[C@H]1C(=O)NC(=O)[C@@H]1S>>CC1C(=O)NC(O)=C1S  +18.1 ± 0.6
C[C@H](SN)[C@@H](Cl)CN>>CC(SN)[C-](Cl)C[NH3+]  +59.1 ± 0.6
CC1(F)C=C(N)CCC1>>CC1(F)C=C([NH3+])[CH-]CC1  +63.0 ± 0.6
C=C(Cl)ONC(C)(C)N>>C=C(Cl)O[N-]C(C)(C)[NH3+]  +51.6 ± 0.6
C=C(CF)CC(C)=O>>C=C(O)CC(=C)CF  +11.6 ± 0.6
N#C[C@H]1C(=O)NC(=O)[C@@H]1CF>>N#CC1=C(O)NC(=O)C1CF  +13.9 ± 0.8
N=C1C(=O)C(=O)CC1O>>N=C1C(=O)C(O)=CC1O  -2.5 ± 0.6
CN(C)[C@H]1C(=O)NC(=O)[C@@H]1F>>CN(C)[C@H]1C(O)=NC(=O)[C@@H]1F  +16.2 ± 0.8
COC[C@H]1C(=O)NC(=O)[C@H]1C#N>>COC[C@H]1C(=O)N=C(O)[C@H]1C#N  +16.8 ± 0.8